Isomers, calculated energies in kJ/mol (electronic energies, gas phase; best shapes found; from a machine-learned potential, ±2 kJ/mol)

| isomer | energy |
|---|---|
| CC1=C(Cl)N=C(F)C1 | 0 |
| C=C1CC(F)N=C1Cl | 9 |
| CC1=CC(F)N=C1Cl | 12 |
| CC1C=C(F)N=C1Cl | 15 |

| isomer | energy |
|---|---|
| CCC(C)(N)Cl | 0 |
| CC(C)C(N)Cl | 11 |
| CC(C)(N)CCl | 20 |
| CC(C)([NH3+])[CH-]Cl | 291 |

| isomer | energy |
|---|---|
| COP(C)(=O)OCOC(C)=O | 0 |
| C=C(O)OCOP(C)(=O)OC | 96 |
| C=P(O)(OC)OCOC(C)=O | 171 |
| CC(=O)OCOP1(C)(O)CO1 | 201 |

| isomer | energy |
|---|---|
| CC1(C)SC=CS1 | 0 |
| C=C1CC(S)CS1 | 12 |
| C=C1CSCCS1 | 21 |
| C=CSCC(C)=S | 83 |
| C=C(C)SCC=S | 90 |